Lowest calculated barriers found (gas phase, no zero-point energy; reactants and products apart; from a machine-learned potential, ±0.6 kcal/mol)

reactant: FB(F)F.O=C=CF
product: O=C(F)C(F)B(F)F
reaction energy: -6.0 kcal/mol
barrier: 10.0 kcal/mol

reactant: FB(F)F.O=C=CF
product: F/C=C(/F)OB(F)F
reaction energy: -10.1 kcal/mol
barrier: 25.9 kcal/mol

reactant: FB(F)F.O=C=CF
product: F/C=C(\F)OB(F)F
reaction energy: -9.4 kcal/mol
barrier: 26.2 kcal/mol

reactant: FB(F)F.O=C=CF
product: F.O=C=C(F)B(F)F
reaction energy: 21.0 kcal/mol
barrier: 41.0 kcal/mol

---

reactant: FB(F)F.O=C=CCCO
product: O=C(F)C1CC[OH+][B-]1(F)F
reaction energy: -6.2 kcal/mol
barrier: 17.2 kcal/mol

reactant: FB(F)F.O=C=CCCO
product: F.O=C=C(CCO)B(F)F
reaction energy: 18.4 kcal/mol
barrier: 36.6 kcal/mol